Easiest reactions found, calculated (gas phase, electronic energies; products apart; ±0.6 kcal/mol)

# C=C=C([C@H](C)O)[C@H](C)S
- CC#CC(C)O.CC=S: Ea = 44.9 kcal/mol   ΔE = +23.3 kcal/mol